Computed reactions, easiest found (gas phase, no zero-point energy; reactants and products apart; closed-shell steps only; from a machine-learned potential)

**C=C(P)/C=C\S.CC(CN)SO**
  C[C@@H](SO)[C@@H](N)C/C(P)=C\CS   barrier 51.6 ± 2.2 kcal/mol   reaction energy -21.3 ± 0.8 kcal/mol  (addition)
  C/C(=C\N)SO.C=C(P)CCS   barrier 51.8 ± 2.2 kcal/mol   reaction energy -3.3 ± 0.8 kcal/mol
  NCC(CC/C(P)=C\CS)SO   barrier 63.0 ± 2.2 kcal/mol   reaction energy -18.8 ± 0.8 kcal/mol  (addition)

**C#CC(C)N=O.O[C@@H]1C[C@H]1OBr**
  C[C@H](/C=C/O[C@@H]1C[C@H]1OBr)N=O   barrier 46.9 ± 0.9 kcal/mol   reaction energy -33.9 ± 0.8 kcal/mol  (addition)

**C[BH2-][S+](C)C(=O)CC(C)C**
  CBSC.CC(C)CC=O   barrier 18.1 ± 0.7 kcal/mol   reaction energy -7.2 ± 0.7 kcal/mol
  C.CBSC(=O)CC(C)C   barrier 72.2 ± 0.8 kcal/mol   reaction energy -18.6 ± 0.7 kcal/mol  (loss of methane)

**NOC(N=C=O)SNO**
  N=S.NO/C=N/C(=O)O   barrier 50.7 ± 0.6 kcal/mol   reaction energy -9.0 ± 2.1 kcal/mol
  ONSC1N=C(O)NO1   barrier 55.8 ± 0.6 kcal/mol   reaction energy 0.2 ± 0.6 kcal/mol
  N=O.NOC(S)N=C=O   barrier 60.4 ± 0.7 kcal/mol   reaction energy 25.5 ± 0.6 kcal/mol
  [NH3+]O/C(=N\[C-]=O)SNO   barrier 62.1 ± 0.7 kcal/mol   reaction energy 58.5 ± 0.7 kcal/mol  ([1,3] hydrogen shift)
  N.O=C=NC(=O)SNO   barrier 64.7 ± 0.6 kcal/mol   reaction energy -44.2 ± 0.6 kcal/mol  (loss of ammonia)

**CCC1(C=O)CSS1**
  CCC1(C=O)CS1=S   barrier 33.4 ± 2.1 kcal/mol   reaction energy 10.6 ± 0.6 kcal/mol  ([1,2] shift of a group)

**CC(P)CF.CNSCC=O**
  CNSCCOPC(C)CF   barrier 58.0 ± 0.8 kcal/mol   reaction energy -19.6 ± 0.8 kcal/mol  (addition)
  CNSC[C@@H](O)[C@@](C)(P)CF   barrier 79.9 ± 0.8 kcal/mol   reaction energy -13.7 ± 0.8 kcal/mol  (addition)

**BC(C)CF.C=C=CC(C)F**
  C=C[C@@H](B[C@@H](C)CF)[C@@H](C)F   barrier 1.1 ± 0.8 kcal/mol   reaction energy -44.2 ± 0.8 kcal/mol  (addition)
  BC(=C)CF.C=C/C=C/C.F   barrier 57.2 ± 0.8 kcal/mol   reaction energy -3.8 ± 0.8 kcal/mol  (loss of hydrogen fluoride)

**CC(C)C(C)N=C=O**
  C=CC(C)C.N#CO   barrier 58.5 ± 0.6 kcal/mol   reaction energy 45.2 ± 0.6 kcal/mol
  CC=C(C)C.N#CO   barrier 58.9 ± 0.6 kcal/mol   reaction energy 42.2 ± 0.6 kcal/mol
  C=CC(C)C.N=C=O   barrier 67.3 ± 0.6 kcal/mol   reaction energy 20.6 ± 0.6 kcal/mol  (loss of isocyanic acid)
  CC=C(C)C.N=C=O   barrier 67.3 ± 0.6 kcal/mol   reaction energy 17.5 ± 0.6 kcal/mol  (loss of isocyanic acid)
  C/C=N/C=O.C=CC   barrier 72.7 ± 0.6 kcal/mol   reaction energy 42.1 ± 0.6 kcal/mol  (loss of propene)
  CC(=O)/N=C/C(C)C   barrier 89.3 ± 0.6 kcal/mol   reaction energy 10.7 ± 0.6 kcal/mol  ([1,3] shift of a group)
  CC1N=C(O)C1(C)C   barrier 95.7 ± 0.6 kcal/mol   reaction energy 21.5 ± 0.6 kcal/mol
  CC(C)C1(C)N=C1O   barrier 99.6 ± 0.6 kcal/mol   reaction energy 41.9 ± 0.6 kcal/mol